Computed reactions, easiest found (gas phase, electronic energies; products apart; closed-shell steps only)

# COC[C@@H]1C=C[C@@H](N)C=C1

| product | reaction energy (kcal/mol) | barrier (kcal/mol) | kind |
|---|---|---|---|
| COCc1ccccc1.N | -20.5 ± 0.7 | 42.9 ± 0.7 | loss of ammonia |
| COC[C@H]1[C@@H]2C=C(N)C[C@@H]21 | 6.0 ± 0.7 | 64.4 ± 0.7 |  |
| COC[C@H]1C=[C-][C@H]([NH3+])C=C1 | 71.4 ± 0.7 | 72.6 ± 0.7 | [1,3] hydrogen shift |
| C=CC(/C=C\C=N)COC | 18.3 ± 0.7 | 79.3 ± 2.2 |  |
| COC[C@H]1C=C[C@@H]2N[C@@H]2C1 | 11.4 ± 0.7 | 80.0 ± 0.7 |  |
| C.N[C@@H]1C=C[C@@H](C=O)C=C1 | -0.9 ± 0.7 | 89.1 ± 2.1 | loss of methane |

* * *

# C#C[C@@H]1C=C[C@@H](S)C=C1

| product | reaction energy (kcal/mol) | barrier (kcal/mol) | kind |
|---|---|---|---|
| C#C[C@H]1C=C[C@H]2C[C@@H]1S2 | 4.5 ± 0.6 | 58.0 ± 2.1 |  |

* * *

# Cl[C@@H]1C=C[C@H](C2CC2)C=C1

| product | reaction energy (kcal/mol) | barrier (kcal/mol) | kind |
|---|---|---|---|
| ClC1=C[C@H]2[C@@H](C1)[C@H]2C1CC1 | 12.1 ± 0.7 | 69.4 ± 0.7 |  |
| Cl[C@H]1C=C[C@@H]2C[C@H]1[C@H]1C[C@H]12 | -12.6 ± 0.7 | 111.2 ± 0.7 |  |
| ClC1=CCC(C2CC2)C=C1 | 0.0 ± 0.7 | 114.3 ± 2.3 | [1,3] hydrogen shift |

* * *

# C=C(C)[C@@H]1C=C[C@@H](F)C=C1

| product | reaction energy (kcal/mol) | barrier (kcal/mol) | kind |
|---|---|---|---|
| CC1(C)[C@H]2C=C(F)C=C[C@H]21 | -1.2 ± 0.7 | 45.0 ± 0.7 |  |
| C=C(C)C1=C[C@H]2[C@@H](F)[C@H]2C1 | 9.0 ± 0.7 | 51.4 ± 0.7 |  |
| C=CC.Fc1ccccc1 | -9.8 ± 0.7 | 55.9 ± 0.7 | loss of propene |
| C[C@]12C[C@@H]3[C@H]1[C@H]2C=C[C@H]3F | 10.8 ± 0.7 | 66.2 ± 0.7 |  |
| C=C=C.FC1C=CC=CC1 | 36.9 ± 0.7 | 69.5 ± 0.8 |  |
| C=C1C[C@H]2C[C@@H]1C=C[C@@H]2F | -12.7 ± 0.7 | 71.2 ± 2.1 |  |

* * *

# O=C(O)C[C@@H]1C=C[C@H](OC(F)(F)F)C=C1

| product | reaction energy (kcal/mol) | barrier (kcal/mol) | kind |
|---|---|---|---|
| O=C(O)CC1=C[C@H]2[C@@H](C1)[C@H]2OC(F)(F)F | 10.4 ± 1.1 | 56.5 ± 1.1 |  |
| C[C@@H]1C=C[C@H](OC(F)(F)F)C=C1.O=C=O | -6.3 ± 1.1 | 78.3 ± 1.1 | loss of carbon dioxide |

* * *

# O=[N+]([O-])[C@@H]1C=C[C@@H](B(O)O)C=C1

| product | reaction energy (kcal/mol) | barrier (kcal/mol) | kind |
|---|---|---|---|
| O=NO[C@H]1C=CC=C[C@@H]1B(O)O | 1.3 ± 0.8 | 37.4 ± 0.8 | [2,3] sigmatropic shift |

* * *

# C[Si](C)(C)[C@@H]1C=C[C@@H](C(N)=O)C=C1

| product | reaction energy (kcal/mol) | barrier (kcal/mol) | kind |
|---|---|---|---|
| C[Si](C)(C)C1C=CC=CC1.N=C=O | 18.5 ± 0.9 | 61.9 ± 0.9 | loss of isocyanic acid |
| C[Si](C)(C)C1C=CCC=C1.N=C=O | 17.0 ± 0.9 | 86.1 ± 0.9 | loss of isocyanic acid |

* * *

# CC#C[C@@H]1C=C[C@H](C(=O)OC)C=C1

| product | reaction energy (kcal/mol) | barrier (kcal/mol) | kind |
|---|---|---|---|
| CC#CC1=C[C@H]2[C@@H](C1)[C@H]2C(=O)OC | 4.3 ± 0.5 | 57.9 ± 0.6 |  |